Isomers, calculated energies in eV (gas phase, no zero-point energy; best shapes found; ±0.03 eV)

| isomer | energy |
|---|---|
| CC1=C(CF)CC(C)(Br)O1 | 0.00 |
| C[C@@H]1C/C(=C\F)[C@](C)(Br)O1 | 0.21 |
| CC(=O)C/C(CF)=C(/C)Br | 0.24 |
| C[C@@H]1C/C(=C/F)[C@](C)(Br)O1 | 0.26 |

---

| isomer | energy |
|---|---|
| C#CC1(C)OC=CCS1 | 0.00 |
| C#CC(=C)SC/C=C\O | 0.41 |
| C=C=C(C)O/C=C\C=S | 0.61 |

---

| isomer | energy |
|---|---|
| CC/N=[N+](/C)[O-] | 0.00 |
| CC/[N+]([O-])=N\C | 0.45 |
| CCN1ON1C | 1.97 |

---

| isomer | energy |
|---|---|
| CC[C@@H]1N(C)CS[C@]1(C)N | 0.00 |
| CCC(C(C)=N)N(C)CS | 0.50 |
| C=C(N)C(CC)N(C)CS | 0.72 |
| C/C=N/C(CC)N(C)CS | 0.82 |
| CCC(C(C)=N)[NH+](C)C[S-] | 1.18 |